Loss of hydrogen chloride, calculated reaction energy and barrier (gas phase, electronic energies; products apart; closed-shell steps only; ±0.6 kcal/mol)

(reaction energy, barrier; kcal/mol)
CN1C/C(=C(\O)Cl)C(Cl)C1>>CN1CC=C(C(=O)Cl)C1.Cl  -1  40
CC(Cl)(C[SiH3])CC=O>>C=C(C[SiH3])CC=O.Cl  18  43
CC(Cl)(C[SiH3])CC=O>>C/C(=C/[SiH3])CC=O.Cl  18  47
CC(C)(Cl)OC(=O)Cl>>C=C(C)OC(=O)Cl.Cl  20  52
CC(=O)/C(CCl)=C(\C)F>>C=C(F)C(=C)C(C)=O.Cl  19  52
C/N=C(\CCl)C(C)(C)C>>C=NC(=C)C(C)(C)C.Cl  16  55
C/N=C(\CCl)CC1CCC1>>C=NC(=C)CC1CCC1.Cl  17  55
CCO[C@H](C)[C@@](C)(Cl)Br>>CCO/C(C)=C(/C)Br.Cl  17  57
CC(Cl)CC=C=O>>C/C=C\C=C=O.Cl  17  57
CC1(C)CN[C@H](F)[C@@H]1Cl>>CC1(C)CN2[C@@H]1[C@H]2F.Cl  53  72